Reactions found by calculation (electronic energies, gas phase; closed-shell steps only)

COC([C@H:3]1[CH2:1][C@@H:2]1SC)=[O:4]>>CO/C(=[CH:3]/[C:2](SC)=[CH2:1])[OH:4]
broken C1–C3, C2–H5; formed O4–H5
barrier 75 ± 1 kcal/mol; ΔE = +16 ± 1 kcal/mol

COC([C@H:1]1C[C@@H]1SC)=[O:2]>>CO/C(=[C:1]1/CC1SC)[OH:2]
broken C1–H3; formed O2–H3
barrier 79 ± 1 kcal/mol; ΔE = +39 ± 1 kcal/mol

c1cc[cH:3]c([C@@H:1]2C[C@@H:2]2[SH:4])c1>>C1=C/C(=[CH:1]/C[CH:2]=[S:4])[CH2:3]C=C1
broken C1–C2, S4–H5; formed C3–H5
barrier 36 ± 1 kcal/mol; ΔE = +22 ± 1 kcal/mol

c1ccc([C@@H:1]2C[C@@H:2]2[SH:3])cc1>>c1ccc([CH2:1]C[CH:2]=[S:3])cc1
broken C1–C2, S3–H4; formed C1–H4
barrier 55 ± 2 kcal/mol; ΔE = -8 ± 1 kcal/mol

c1ccc([C@@H]2[CH2:1][C@@H:2]2[SH:3])cc1>>c1ccc(C([CH3:1])[CH:2]=[S:3])cc1
broken C1–C2, S3–H4; formed C1–H4
barrier 65 ± 2 kcal/mol; ΔE = -8 ± 1 kcal/mol

c1cc[cH:4][c:3]([C@@H:1]2C[C@@H:2]2[SH:5])c1>>C1=C[C@@H:3]2[C@@H:1](C[CH:2]=[S:5])[C@@H:4]2C=C1
broken C1–C2, S5–H6; formed C1–C4, C3–H6
barrier 80 ± 2 kcal/mol; ΔE = +29 ± 1 kcal/mol

CC1=C[CH2:1]C[C:2](C)=C1O>>CC1=C(O)[CH:2](C)C[CH:1]=C1
broken C1–H3; formed C2–H3
barrier 45 ± 1 kcal/mol; ΔE = +1 ± 1 kcal/mol

CC1=CCC[C:1](C)=C1[OH:2]>>CC1=CCC[CH:1](C)C1=[O:2]
broken O2–H3; formed C1–H3
barrier 62 ± 1 kcal/mol; ΔE = -13 ± 1 kcal/mol

CC1=[CH:1]CCC([CH3:2])=C1O>>CC1=C(O)C(=[CH2:2])CC[CH2:1]1
broken C2–H3; formed C1–H3
barrier 70 ± 1 kcal/mol; ΔE = -1 ± 1 kcal/mol

CC1=[CH:1]C[CH2:2][C:3](C)=C1O>>CC1=C(O)[C@@H:3](C)[C@H:2]2C[C@@H:1]12
broken C2–H4; formed C1–C2, C3–H4
barrier 70 ± 1 kcal/mol; ΔE = +12 ± 1 kcal/mol